Easiest reactions found, calculated (electronic energies, gas phase; reactants and products apart; ±0.6 kcal/mol)

C=CCCBr.O=[N+]([O-])O

| product | barrier (kcal/mol) | reaction energy (kcal/mol) |
|---|---|---|
| CC(CCBr)O[N+](=O)[O-] | 26 | -21 |
| ON1OCC(CCBr)O1 | 28 | -11 |
| C=CCC[Br+][O-].O=NO | 70 | 56 |